C=C=CCC(C)=O with 8 partners: lowest calculated barriers found (electronic energies, gas phase; relative to separate molecules; closed-shell steps only; from a machine-learned potential, ±0.6 kcal/mol)

- 1-methoxybutadiene → COC1C=CCC/C1=C\CC(C)=O (barrier 26 kcal/mol, reaction energy -52 kcal/mol)
- pyridine → CC(=O)C/C=C1/C[C@H]2C=C[C@@H]1C=N2 (barrier 34 kcal/mol, reaction energy -18 kcal/mol)
- methyl vinyl ether → C=C(/C=C/C(C)=O)C(C)OC (barrier 33 kcal/mol, reaction energy -41 kcal/mol)
- formic acid → C=C=CCC(C)(O)OC=O (barrier 10 kcal/mol, reaction energy -10 kcal/mol)
- vinyl alcohol → C=C(CC=O)CCC(C)=O (barrier 28 kcal/mol, reaction energy -45 kcal/mol)
- hydrogen bromide → CC(=O)C/C=C(\C)Br (barrier 34 kcal/mol, reaction energy -33 kcal/mol)
- trimethylamine → C=C=CCC(C)(O)CN(C)C (barrier 75 kcal/mol, reaction energy -11 kcal/mol)
- aniline → C=C1[C@@H]2C=C[C@@](N)(C=C2)[C@H]1CC(C)=O (barrier 32 kcal/mol, reaction energy -10 kcal/mol)